Lowest calculated barriers found (gas phase, electronic energies; products apart; from a machine-learned potential, ±2 kJ/mol)

**COC(=S)C(C)(O)S**
- COC(=S)C(C)=S.O: activation energy 151 kJ/mol   reaction energy +61 kJ/mol
- COC(=S)C(C)=O.S: activation energy 200 kJ/mol   reaction energy +55 kJ/mol
- CO[C@]1(S)O[C@@]1(C)S: activation energy 212 kJ/mol   reaction energy +104 kJ/mol
- CSC(=O)C(C)(O)S: activation energy 216 kJ/mol   reaction energy -51 kJ/mol
- CC1(O)SC1=S.CO: activation energy 221 kJ/mol   reaction energy +117 kJ/mol
- CO[C@]1(S)S[C@]1(C)O: activation energy 376 kJ/mol   reaction energy +51 kJ/mol